[R]C=CO with 1,3-butadiene (addition): computed barriers against R (gas phase, no zero-point energy; relative to separate molecules; lowest routes found)

R = chloromethyl: C=CC=C.O/C=C/CCl → C=C[C@H](C)[C@@H](C=O)CCl

barrier, reaction energy (kJ/mol)
- 4-fluorophenyl  112 ± 4  -114 ± 4
- allyl  128 ± 2  -117 ± 2
- chloromethyl  115 ± 3  -119 ± 3
- propynyl  110 ± 2  -107 ± 2
- acetoxy  120 ± 2  -138 ± 2
- hydroxymethyl  115 ± 2  -124 ± 2
- H  121 ± 1  -123 ± 1